Ring closure (ring of 5), calculated barrier and reaction energy (gas phase, electronic energies; closed-shell steps only; from a machine-learned potential)

(barrier, reaction energy; kJ/mol)
- BOC(=C)C(O)=C=C → C=C1[BH2-]OC(=C)C1=[OH+]: 54 ± 2, 25 ± 2
- NC(=S)OC(Cl)=C=O → [O-]C1=C(Cl)OC(=S)[NH2+]1: 72 ± 2, 70 ± 2
- N=C(NOP(O)F)C(F)F → OP1(F)=[NH+][C-](C(F)F)NO1: 124 ± 3, 52 ± 3
- FC#CSC1=CCSS1 → FC1=[C-][S+]=C2SSCC12: 142 ± 3, -3 ± 3
- C=C(C)OC1=CP1 → CC1=[O+][C-]2PC2C1: 203 ± 2, 93 ± 2
- CC1=C2C=NC(=O)C(O1)O2 → C[C@@]12OC3=NC=C1O[C@H]3O2: 261 ± 9, 250 ± 9
- CC#CN=C=C=C(C)CC → CC/C(C)=C1/[C]N=C=C1C: 269 ± 9, 103 ± 3
- CC/C=C1/CCC(C)=C(O)N1 → CC[C@@H]1C2=[NH+][C-](O)[C@@]1(C)CC2: 292 ± 3, 229 ± 3
- N#CP(F)/C(F)=C\Cl → FC1=P(F)=C=NC1Cl: 343 ± 2, 265 ± 9